Calculated relative energies of isomers, kcal/mol (gas phase, no zero-point energy; best shapes found; machine-learned potential, ±0.6 kcal/mol)

| isomer | energy |
|---|---|
| S=CC[SiH2]Br | 0.0 |
| BrC1C[SiH2]S1 | 10.8 |
| BrCC1[SiH2]S1 | 18.1 |

| isomer | energy |
|---|---|
| CC1=C(C)SC(C)(F)C1 | 0.0 |
| CC(=S)C/C(C)=C(/C)F | 19.0 |
| CC(=S)C(C)/C=C(/C)F | 19.6 |
| CC(=S)C(C)/C=C(\C)F | 21.3 |
| C=C(F)CC(C)C(C)=S | 22.6 |
| C=C(F)C/C(C)=C(/C)S | 24.4 |